Loss of acetone, calculated barrier (electronic energies, gas phase; closed-shell steps only; from a machine-learned potential, ±0.02 eV)

(barrier; eV)
C=C(C)OC(O)CCC → CC(C)=O.CC/C=C\O: 2.21
CC(C)(O)/N=C/C(O)Cl → CC(C)=O.N=CC(O)Cl: 2.19
C=C(C)OC(O)CCC → CC(C)=O.CCCC=O: 1.40
C=C(OC(C)C)C(N)=O → C=C=C(N)O.CC(C)=O: 3.84